Computed reactions, easiest found (gas phase, no zero-point energy; products apart; ±0.6 kcal/mol)

From CCC1(N)NCCBO1
→ CCC(=N)NCCBO: activation energy 27.9 kcal/mol, ΔE -3.6 kcal/mol
→ CC/C(N)=N/CCBO: activation energy 29.4 kcal/mol, ΔE -1.2 kcal/mol
→ BOC(N)(CC)NC=C: activation energy 53.5 kcal/mol, ΔE 27.7 kcal/mol
→ CCC1=NCCBO1.N: activation energy 61.8 kcal/mol, ΔE 11.3 kcal/mol  (loss of ammonia)